Retro-[2+2] cycloaddition: 10 computed examples (gas phase, no zero-point energy; closed-shell steps only)

barrier in kJ/mol
CC(C)(CO)C1OCO1 | C=O.CC(C)(C=O)CO | 162 ± 2
CCOC1(C)OCP1 | C=P.CCOC(C)=O | 171 ± 2
C1ONC1N1CNOC1 | C=O.N=CN1CNOC1 | 175 ± 9
C[C@@]1(N)OC[C@@H]1CS | C=CCS.CC(N)=O | 219 ± 2
CP1C(=O)N2CC21 | C1=NC1.CP=C=O | 223 ± 2
N=C1CCC1N | C=C.N=C=CN | 244 ± 2
C=C[C@@H](S)[C@@]1(C)CCN1 | C=C.C=CC(S)C(C)=N | 253 ± 9
C=C=C1[Si@@H](C)S[C@@]1(CC)SC | C=C=C=[SiH]C.CCC(=S)SC | 258 ± 3
N=C1CCC1N | C=C=N.C=CN | 265 ± 2
C=C[C@@H](S)[C@@]1(C)CCN1 | C=CC(S)C(=C)C.C=N | 266 ± 9